Calculated reactions (gas phase, electronic energies; machine-learned potential)

From C=C/C(C[SiH3])=C(\F)OC=N

| product | barrier (kcal/mol) |
|---|---|
| C#N.C=CC(C[SiH3])C(=O)F | 32.4 ± 0.7 |
| N=COC1(F)CC=C1C[SiH3] | 47.1 ± 0.7 |
| C=CC1=C(F)O[SiH2]C1.C=N | 48.6 ± 0.7 |
| C=C[C@@]1([C@@H](F)OC=N)C[SiH2]1 | 55.9 ± 2.1 |